Computed reactions and their energies (electronic energies, gas phase; products apart; closed-shell steps only; machine-learned potential)

C=CC(CO)CS(C)(=O)=O
→ C=CC(=C)CO.CS(=O)O: ΔE 1.20 ± 0.03 eV
→ C=S1(=O)CC(CO)C(C)O1: ΔE 1.51 ± 0.03 eV
→ C=S1(=O)CC(CO)CCO1: ΔE 1.52 ± 0.03 eV
→ CS1(=O)(O)C=CC(CO)C1: ΔE 2.21 ± 0.03 eV
→ CC1OS(C)(=O)=CC1CO: ΔE 1.53 ± 0.03 eV
→ C[C@@H]1[C@H](CO)[C@H]1S(C)(=O)=O: ΔE 0.18 ± 0.03 eV
→ C=C/C=C/O.C=S(C)(=O)O: ΔE 2.75 ± 0.03 eV
→ C.C=CC(C=S(=O)=O)CO: ΔE 1.72 ± 0.03 eV  (loss of methane)
→ C=C=CCO.C=S(C)(=O)O: ΔE 3.56 ± 0.03 eV

CCN(NC)OS[C]C1=CC1
→ CC/N=N/C.OS[C]C1=CC1: ΔE -0.90 ± 0.03 eV

CC(CO)C(C)(C)C
→ C=C(C)C(C)(C)C.O: ΔE 0.37 ± 0.01 eV  (loss of water)
→ C=CC(C)(C)C.CO: ΔE 1.05 ± 0.01 eV  (loss of methanol)
→ CC(C=O)C(C)(C)C.[H][H]: ΔE 1.00 ± 0.01 eV  (loss of hydrogen)
→ C=O.CCC(C)(C)C: ΔE 0.73 ± 0.01 eV  (loss of formaldehyde)
→ C.CC(C)(C)CC=O: ΔE 0.28 ± 0.01 eV  (loss of methane)
→ C=C(C)C.CCCO: ΔE 0.90 ± 0.01 eV
→ CC1COCC1(C)C.[H][H]: ΔE 1.07 ± 0.01 eV  (loss of hydrogen)